Isomers by computed energy, kJ/mol (gas phase, no zero-point energy; best shapes found)

| isomer | energy |
|---|---|
| CC(=O)C(O)(Cl)C(C)=S | 0 |
| C=C(S)C(O)(Cl)C(C)=O | 11 ± 3 |
| C[C@]1(S)CC(=O)[C@]1(O)Cl | 35 ± 3 |
| C=C1S[C@](C)(O)[C@]1(O)Cl | 37 ± 3 |
| C[C@]1(O)CC(=S)[C@]1(O)Cl | 60 ± 3 |
| C[C@]1(O)CC(=S)[C@@]1(O)Cl | 63 ± 3 |

| isomer | energy |
|---|---|
| CCC1=C(C)C(C=N)CC1=O | 0 |
| C=C1/C(=C/C)C(=O)CC1CN | 46 ± 3 |
| C/C=C1\C(=O)C=CC1(C)NC | 60 ± 3 |
| C/C=C1\C(=O)C[C@H]2CN[C@@]12C | 77 ± 3 |
| C=CC1=C(O)C[C@H]2CN[C@@]12C | 110 ± 3 |
| C/C=C1\C(=O)C[C-]2C[NH2+]C12C | 360 ± 3 |

| isomer | energy |
|---|---|
| C[C@]12CCCC[C@H]1S2 | 0 |
| CC1(S)C=CCCC1 | 9 ± 2 |
| C=CCCCC(C)=S | 88 ± 2 |

| isomer | energy |
|---|---|
| NC1(O)CN1 | 0 |
| C/C(N)=N/O | 10 ± 1 |
| CC(=N)NO | 53 ± 2 |
| C/C(N)=[NH+]\[O-] | 94 ± 2 |
| C=C(N)NO | 97 ± 1 |
| CC1(N)NO1 | 97 ± 1 |
| C=C([NH-])[NH2+]O | 261 ± 2 |
| C=C([NH3+])[N-]O | 265 ± 1 |